Calculated barriers (electronic energies, gas phase; relative to separate molecules; closed-shell steps only)

reactant: CPCC(C)(N)Br
product: CPCC(C)=[NH2+].[Br-]
barrier: 79 ± 2 kJ/mol

reactant: CPCC(C)(N)Br
product: Br.CP/C=C(/C)N
barrier: 81 ± 2 kJ/mol

reactant: CPCC(C)(N)Br
product: Br.C=C(N)CPC
barrier: 88 ± 2 kJ/mol

reactant: CPCC(C)(N)Br
product: Br.CP/C=C(\C)N
barrier: 288 ± 2 kJ/mol

reactant: N=C1CC(=O)N=C1F
product: C=C1NC1(F)N=C=O
barrier: 296 ± 2 kJ/mol

reactant: N=C1CC(=O)N=C1F
product: N=C1C=C(O)N=C1F
barrier: 307 ± 2 kJ/mol

reactant: N=C1CC(=O)N=C1F
product: O=C1N=C(F)[C@H]2N[C@@H]12
barrier: 324 ± 9 kJ/mol

reactant: N=C1CC(=O)N=C1F
product: N=C(F)C(=N)C=C=O
barrier: 362 ± 2 kJ/mol

reactant: N=C1CC(=O)N=C1F
product: CC(=O)/N=C(/F)C#N
barrier: 418 ± 3 kJ/mol

reactant: CCCOC(N)=O
product: CCCOC(=N)O
barrier: 217 ± 2 kJ/mol

reactant: CCCOC(N)=O
product: C=CC.NC(=O)O
barrier: 218 ± 2 kJ/mol

reactant: CCCOC(N)=O
product: CCCO.N=C=O
barrier: 234 ± 2 kJ/mol

reactant: CCCOC(N)=O
product: NC1(O)CCCO1
barrier: 355 ± 2 kJ/mol

reactant: CCCOC(N)=O
product: C[C@H]1CO[C@@]1(N)O
barrier: 371 ± 2 kJ/mol

reactant: CN=C=C(S)C(C)F
product: C[NH+]=C=C([S-])C(C)F
barrier: 182 ± 3 kJ/mol

reactant: CN=C=C(S)C(C)F
product: C/N=C1\S[C@H]1[C@H](C)F
barrier: 184 ± 2 kJ/mol

reactant: CN=C=C(S)C(C)F
product: C/N=C/C(=S)C(C)F
barrier: 229 ± 9 kJ/mol

reactant: CN=C=C(S)C(C)F
product: C/N=C\C(=S)C(C)F
barrier: 237 ± 3 kJ/mol

reactant: CN=C=C(S)C(C)F
product: C=NC#CC(C)F.S
barrier: 282 ± 2 kJ/mol

reactant: C[C@]1(O)O[C@H]1Cl.O=C1[C@H]2C[C@@]12S
product: C[C@]1(O)OC(=O)[C@H]2C[C@@]2(S)[C@H]1Cl
barrier: 229 ± 4 kJ/mol

reactant: CSN=C=C(O)CN1CC1
product: C[S-].N#CC(=[OH+])CN1CC1
barrier: 114 ± 9 kJ/mol

reactant: CSN=C=C(O)CN1CC1
product: CS/N=C/C(=O)CN1CC1
barrier: 186 ± 3 kJ/mol

reactant: CSN=C=C(O)CN1CC1
product: CS/N=C\C(=O)CN1CC1
barrier: 215 ± 3 kJ/mol

reactant: CSN=C=C(O)CN1CC1
product: C1=NC1.C=C(O)/C=N\SC
barrier: 237 ± 3 kJ/mol

reactant: C=C1CSC=C1CF
product: FCC(C=S)=C1CC1
barrier: 253 ± 3 kJ/mol

reactant: ClCC1=CCN1.FC1=CN=[PH]=C1F
product: FC1=C(F)PN(C2(CCl)C=CN2)C1
barrier: 208 ± 4 kJ/mol

reactant: CN1C(N)N1C=C=O
product: CN1C(=O)C=NC1N
barrier: 109 ± 9 kJ/mol

reactant: CN1C(N)N1C=C=O
product: C=NC(N)/N=C/C=O
barrier: 154 ± 2 kJ/mol

reactant: CN1C(N)N1C=C=O
product: CN(C=N)/N=C/C=O
barrier: 171 ± 2 kJ/mol

reactant: CN1C(N)N1C=C=O
product: CNN(C=N)C=C=O
barrier: 220 ± 2 kJ/mol

reactant: C/C=C(/OCN)SC
product: C=N.CCC(=O)SC
barrier: 130 ± 2 kJ/mol

reactant: C/C=C(/OCN)SC
product: C.C=CC(=S)OCN
barrier: 289 ± 2 kJ/mol

reactant: C#CC1=C=C(C)C=N1
product: C#C[C-](C#CC)[N+]#C
barrier: 151 ± 9 kJ/mol

reactant: C#CC1=C=C(C)C=N1
product: CC1=C2C=C=C2N=C1
barrier: 165 ± 9 kJ/mol

reactant: C#CC1=C=C(C)C=N1
product: C#CC1=C=C(C)[C]N1
barrier: 247 ± 9 kJ/mol

reactant: N#CC(Cl)C(O)=C=C=O
product: N#CC(Cl)C(=O)C=C=O
barrier: 146 ± 3 kJ/mol

reactant: N#CC(Cl)C(O)=C=C=O
product: N=C=CCl.O=C=C=C=O
barrier: 198 ± 3 kJ/mol

reactant: N#CC(Cl)C(O)=C=C=O
product: N#C/C=C(/O)C(Cl)=C=O
barrier: 239 ± 9 kJ/mol

reactant: N#CC(Cl)C(O)=C=C=O
product: O=C(C#CO)N=C=CCl
barrier: 244 ± 3 kJ/mol

reactant: N#CC(Cl)C(O)=C=C=O
product: N#C[C@]1(Cl)C(=C=O)[C@@H]1O
barrier: 277 ± 3 kJ/mol